Easiest reactions found, calculated (gas phase, electronic energies; reactants and products apart; closed-shell steps only; from a machine-learned potential)

reaction, barrier, reaction energy (kJ/mol)
CC1=CC(C)(C=O)O1>>CC(=O)/C=C(/C)C=O  95 ± 1  -93 ± 1
CC1=CC(C)(C=O)O1>>C#CC.CC(=O)C=O  301 ± 1  84 ± 1
N/C=C(\F)PF.O/C=C(\O)CF>>N[C@H]([C@@H](F)PF)[C@@](O)(C=O)CF  99 ± 4  -86 ± 4
N/C=C(\F)PF.O/C=C(\O)CF>>N=C[C@](F)(PF)[C@](O)(CO)CF  224 ± 4  -58 ± 4
C=CC(=O)C(=S)OC=S>>S=C1OC2OC1=CCS2  142 ± 3  36 ± 3
C=CC(=O)C(=S)OC=S>>C=CC1=C2OC(O1)SS2  144 ± 3  113 ± 3
C=CC(=O)C(=S)OC=S>>C=CC(=C=S)OSC=O  210 ± 3  107 ± 3
C=CC(=O)C(=S)OC=S>>C=C=C1OC(S)OC1=S  223 ± 3  51 ± 3
C=CC(=O)C(=S)OC=S>>C=C/C([O-])=C(\S)OC#[S+]  228 ± 9  225 ± 9
C=CC(=O)C(=S)OC=S>>C=CC(O)=C=S.O=C=S  232 ± 9  -27 ± 3
CC/N=C(/C)O.NC1(O)CC1>>CCNC(C)(O)OC1(N)CC1  147 ± 3  -38 ± 3
CC(C)=C([SiH3])C(C)Br>>Br.C=C(C)/C([SiH3])=C\C  168 ± 2  84 ± 2
CC(C)=C([SiH3])C(C)Br>>C[C@H](Br)[C@H]1[SiH2]C1(C)C  290 ± 9  46 ± 2
CC(C)=C([SiH3])C(C)Br>>CC(C)/C([SiH3])=C\CBr  344 ± 9  12 ± 2
C[C@H](CO)[C@@H](F)C=C=O>>C[C@@H]1COC(=O)C[C@@H]1F  181 ± 3  -131 ± 3
C[C@H](CO)[C@@H](F)C=C=O>>C[C@@H]1COC[C@@H]1F.[C-]#[O+]  267 ± 3  -31 ± 3
C[C@H](CO)[C@@H](F)C=C=O>>C=O.CCC(F)C=C=O  395 ± 3  78 ± 3
C=C(C#N)CBr>>[C-]#[N+]C(=C)CBr  246 ± 2  90 ± 2
C=C(C#N)CBr>>N#CC1(Br)CC1  280 ± 9  44 ± 2
C=C(C#N)CBr>>C/C(C#N)=C/Br  325 ± 2  -4 ± 2
C=C(C#N)CBr>>BrCC12[C]N1C2  371 ± 2  365 ± 2
C=C(C#N)CBr>>N=C1C=C1CBr  467 ± 2  196 ± 2
C=C(C#N)CBr>>C=C1C(=N)C1Br  475 ± 2  204 ± 2
CN1/C(=C(/O)S)CCC1(C)C>>CN1C(C)(C)CC[C@]12S[C@H]2O  153 ± 3  -14 ± 3
CN1/C(=C(/O)S)CCC1(C)C>>CN1C(=C=S)CCC1(C)C.O  175 ± 3  71 ± 3
CN1/C(=C(/O)S)CCC1(C)C>>CN1C(=C=O)CCC1(C)C.S  231 ± 3  93 ± 3